Isomers by computed energy, kcal/mol (electronic energies, gas phase; best shapes found; from a machine-learned potential, ±0.6 kcal/mol)

C=C=C(P)C(O)C(C)=N  0.0
C/C(=C\O)NCC#CP  13.6
C/C(=C\O)N1C/C1=C\P  22.1

---

CC1=CCCC(=N)N1  0.0
C=CC1(C)N=C(C)N1  33.6
C=CC1(C)NC(=C)N1  44.4
C=C/C(C)=[NH+]/C(=C)[NH-]  66.1

---

CC1(C)CCCC(Br)C1  0.0
C[C@H]1CC(C)(C)C[C@H]1Br  7.6
C=CC(Br)CC(C)(C)C  23.8
C[C@H]1[C@@H](Br)[C@@H]1C(C)(C)C  29.1

---

CC1(C)CC(=N)CC1Br  0.0
CC(C)(C)C(Br)CC#N  1.6
[C-]#[N+]C(C)(Br)C(C)(C)C  23.7
CC(C)(C)C1(Br)CC1=N  40.0

---

CC[C@H]1OC[C@H](S)N1C  0.0
C=CN(C)C(S)COC  20.1
C/C=[N+](/C)C([S-])COC  31.5
C/C=[N+](\C)C([S-])COC  32.0
C=C[NH+](C)C([S-])COC  41.3

---

CC[C@H]1CC(C)=N[C@H]1C(C)=O  0.0
CCC1CC(C)=N/C1=C(\C)O  5.0
C=C1O[C@]2(C)C[C@H](CC)[C@H]1N2  9.4
C=C(O)[C@@H]1N=C(C)C[C@@H]1CC  11.3
CCC/C=C(C)\N=C\C(C)=O  18.6

---

N#CCC(Br)c1ccc(F)cc1  0.0
N=C=CC(Br)c1ccc(F)cc1  25.9
C=C=NC1C=C(F)C=C/C1=C/Br  60.1

---

NC[C@@H]1C=CCC[C@H]1Br  0.0
C=C[C@@H](CN)[C@H](Br)C=C  27.2
NC[C@H]1[C@H](Br)[C@@H]2CC[C@H]12  29.7

---

C/N=C/CCOC#N  0.0
C/N=N/C1=CCCO1  12.6
CN1N=C2OCCC21  33.5
C[N+]1=NC2OCC[C-]21  55.0

---

O/N=C1\CC=C(F)C1  0.0
ONC1=CC(F)=CC1  11.9
[O-]/[NH+]=C1\CC=C(F)C1  12.6
O=NC1CC=C(F)C1  18.6
O=N[C@]12CC[C@@]1(F)C2  46.5